Calculated reactions, lowest barriers found (electronic energies, gas phase; products apart; closed-shell steps only; ±0.03 eV)

reaction, barrier, reaction energy (eV)
CCS/C=C(/C)OC>>C=C.COC(C)C=S,2.26,1.17
C=NN(P)C(C)(CO)OC>>C#N.COC(C)(CO)N=[PH3],2.04,0.23
C=NN(P)C(C)(CO)OC>>C=NN(P)/C(C)=C/O.CO,2.85,0.73
C=NN(P)C(C)(CO)OC>>C#N.COC(C)(CO)NP,2.91,-0.59
C=NN(P)C(C)(CO)OC>>[CH]NN(P)C(C)(CO)OC,3.67,1.75
C=C([SiH2]C)C(C)(O)C#CCC>>CC=C=C1[C@@](C)(O)[C@@]1(C)[SiH2]C,2.21,0.54
C=C([SiH2]C)C(C)(O)C#CCC>>C#CCC.C=C([SiH2]C)C(C)=O,3.29,0.37
C=C([SiH2]C)C(C)(O)C#CCC>>C.C=C([SiH2]C)C(=O)C#CCC,3.81,0.20
C=C1S[SiH2]OCC1=C=O>>O=C1CC2=C1CO[SiH2]S2,1.03,-0.20
C=C1S[SiH2]OCC1=C=O>>O=C=C1CO[SiH2]CC1=S,2.02,0.24
C=C1S[SiH2]OCC1=C=O>>C=CC(=C=O)CO[SiH]=S,3.19,0.10
C=C1S[SiH2]OCC1=C=O>>C#CS[SiH2]OCC#CO,3.71,2.81